Computed barriers and reaction energies (gas phase, no zero-point energy; reactants and products apart; machine-learned potential)

C[C:1](CC(=O)O)=[CH2:2].[O+](=[O:3])[O-:4]>>C[C:1]1(CC(=O)O)[CH2:2][O:4]O[O:3]1
formed C1–O3, C2–O4
ΔE = -56 ± 1 kcal/mol; Ea = 5 ± 1 kcal/mol

CC(CC(=O)O)=[CH2:1].[O+](=[O:2])[O-:3]>>C/C(CC(=O)O)=[CH:1]/[O:2]O[OH:3]
broken C1–H4; formed C1–O2, H4–O3
ΔE = -48 ± 1 kcal/mol; Ea = 33 ± 2 kcal/mol

O[C:1](C[SH:3])=[O:2]>>O[C:1]1([OH:2])C[S:3]1
broken S3–H4; formed C1–S3, O2–H4
ΔE = +25 ± 1 kcal/mol; Ea = 39 ± 1 kcal/mol

O=[C:2](C[SH:1])[OH:3]>>O=[C:2]1C[S:1]1.[OH2:3]
broken S1–H4, C2–O3; formed S1–C2, O3–H4
ΔE = +34 ± 1 kcal/mol; Ea = 50 ± 1 kcal/mol

OC([CH2:1]S)=[O:2]>>OC(=[CH:1]S)[OH:2]
broken C1–H3; formed O2–H3
ΔE = +19 ± 1 kcal/mol; Ea = 70 ± 1 kcal/mol

O=[C:1]([OH:2])[CH2:3]S>>O=[C:1]=[O:2].S[CH3:3]
broken C1–C3, O2–H4; formed C3–H4
ΔE = -7 ± 1 kcal/mol; Ea = 74 ± 1 kcal/mol

O=[C:2]([CH2:1]S)[OH:3]>>O=[C:2]=[CH:1]S.[OH2:3]
broken C1–H4, C2–O3; formed O3–H4
ΔE = +35 ± 1 kcal/mol; Ea = 76 ± 1 kcal/mol

O[C:2](=[O:1])[CH2:3][SH:4]>>O[C:2]1([SH:4])[O:1][CH2:3]1
broken C3–S4; formed O1–C3, C2–S4
ΔE = +41 ± 1 kcal/mol; Ea = 87 ± 1 kcal/mol

COCC[C:1](O)=[O:2].C[N+](=[CH2:3])[O-:4]>>COCC[C:1]1(O)[O:2][CH2:3]N(C)[O:4]1
formed C1–O4, O2–C3
ΔE = -6 ± 1 kcal/mol; Ea = 19 ± 1 kcal/mol

COCC[C:1](=O)[OH:2].C[N+](=[CH2:3])[O-:4]>>COCC[C:1](=O)[O:4]N(C)[CH2:3][OH:2]
broken C1–O2; formed C1–O4, O2–C3
ΔE = -11 ± 1 kcal/mol; Ea = 38 ± 1 kcal/mol

C=[N+:3](C)[O-:4].COCCC(=[O:1])[OH:2]>>C=[N:3]C.COCCC([O:1][OH:4])=[O:2]
broken O2–H5, N3–O4; formed O1–O4, H5–O4
ΔE = +30 ± 1 kcal/mol; Ea = 49 ± 1 kcal/mol

C=[N+:3]([CH3:4])[O-:5].COCCC(=[O:1])[OH:2]>>C=[N:3][OH:5].COCCC([O:1][CH3:4])=[O:2]
broken O2–H6, N3–C4; formed O1–C4, H6–O5
ΔE = -1 ± 1 kcal/mol; Ea = 64 ± 1 kcal/mol

C=[N+:3]([CH3:4])[O-:5].COCC[C:1](O)=[O:2]>>C=[N:3][O:5][C:1](O)(CCOC)[O:2][CH3:4]
broken N3–C4; formed C1–O5, O2–C4
ΔE = -1 ± 1 kcal/mol; Ea = 73 ± 1 kcal/mol

C=[N+](C)[O-].O=C(O)C[CH2:3][O:2][CH3:1]>>C=[N+](C)[O-].O=C(O)C[CH:3]=[O:2].[CH4:1]
broken C1–O2, C3–H4; formed C1–H4
ΔE = +1 ± 1 kcal/mol; Ea = 91 ± 2 kcal/mol

C[S:1](=O)(CC(=O)O)=[O:2].C[SH:3]>>C[S:1](=O)(CC(=O)O)([OH:2])[S:3]C
broken S3–H4; formed S1–S3, O2–H4
ΔE = +46 ± 1 kcal/mol; Ea = 47 ± 1 kcal/mol